Easiest computed reactions found for CN(C)C=O, by partner (gas phase, no zero-point energy; relative to separate molecules; closed-shell steps only)

| partner | products | barrier (eV) | reaction energy (eV) |
|---|---|---|---|
| vinyl alcohol | CN(C)C(O)CC=O | 0.88 ± 0.02 | -0.23 ± 0.02 |
| methyl vinyl ether | COCCC(=O)N(C)C | 3.08 ± 0.03 | -0.95 ± 0.03 |
| ozone | CN(C=O)COOO | 0.69 ± 0.09 | -2.15 ± 0.03 |
| water | CN(C)C(O)O | 1.66 ± 0.02 | 0.24 ± 0.02 |
| hydrazine | CN(C)C(O)NN | 1.69 ± 0.02 | 0.00 ± 0.02 |
| silane | CN(C)CO[SiH3] | 1.46 ± 0.02 | -1.05 ± 0.02 |
| phosphine | CN(C)C(O)P | 1.96 ± 0.02 | 0.26 ± 0.02 |
| hydrogen chloride | CN(C)C(O)Cl | 0.38 ± 0.02 | 0.13 ± 0.02 |
| dimethylamine | CN(C)C(O)N(C)C | 1.66 ± 0.02 | 0.04 ± 0.02 |
| 2-methoxybutadiene | COC1=CCOC(N(C)C)C1 | 1.72 ± 0.03 | -0.21 ± 0.03 |
| trimethylamine | CN(C)CC(O)N(C)C | 3.25 ± 0.03 | 0.05 ± 0.03 |
| trimethylphosphine | CN(C)C(O)CP(C)C | 2.91 ± 0.03 | 0.17 ± 0.03 |
| hydrogen bromide | CN(C)C(O)Br | 0.13 ± 0.02 | -0.02 ± 0.02 |
| methanol | COC(O)N(C)C | 1.53 ± 0.02 | 0.07 ± 0.02 |
| aniline | CN(C)C(O)Nc1ccccc1 | 1.76 ± 0.04 | 0.20 ± 0.04 |
| methanethiol | CSC(O)N(C)C | 1.29 ± 0.02 | 0.18 ± 0.02 |
| hydrogen sulfide | CN(C)C(O)S | 1.14 ± 0.02 | 0.27 ± 0.02 |